Calculated reaction path (electronic energies, gas phase; machine-learned potential, ±0.03 eV)

CN(C)[C@H]1C[C@]1(F)Cl → C=C(F)C(Cl)N(C)C

17
reactant, positions in Å
C -0.40 -1.55 0.19
N 0.68 -0.58 0.19
C 1.56 -0.83 -0.93
C 0.28 0.79 0.20
C -1.08 1.34 -0.29
C -0.70 1.39 1.15
F -1.38 0.60 2.01
Cl -0.33 2.93 1.88
H -1.01 -1.50 -0.72
H -1.05 -1.42 1.05
H 0.04 -2.55 0.24
H 2.41 -0.15 -0.90
H 1.05 -0.70 -1.90
H 1.94 -1.85 -0.87
H 1.11 1.45 -0.00
H -1.85 0.61 -0.51
H -1.11 2.25 -0.86

17
transition state, 1.02 eV above the reactant
C -0.22 -1.60 0.76
N 0.59 -0.60 0.07
C 1.66 -1.12 -0.76
C 0.24 0.67 -0.05
C -1.33 2.00 -0.73
C -0.93 1.34 0.45
F -1.90 0.51 0.94
Cl -0.45 2.38 2.11
H -1.08 -1.89 0.15
H -0.58 -1.21 1.71
H 0.40 -2.47 0.94
H 2.26 -0.30 -1.13
H 1.25 -1.68 -1.60
H 2.29 -1.79 -0.17
H 0.95 1.31 -0.55
H -2.38 2.04 -0.98
H -0.63 2.66 -1.23

17
product, -0.79 eV relative to the reactant
C -0.22 -1.63 0.56
N 0.48 -0.59 -0.18
C 1.92 -0.79 -0.13
C 0.11 0.74 0.09
C -1.73 1.93 -1.10
C -1.32 1.09 -0.16
F -2.20 0.51 0.66
Cl 0.48 1.27 1.85
H -1.29 -1.56 0.39
H -0.03 -1.56 1.63
H 0.13 -2.59 0.20
H 2.42 -0.02 -0.72
H 2.16 -1.76 -0.56
H 2.31 -0.75 0.89
H 0.73 1.40 -0.50
H -2.78 2.15 -1.22
H -1.01 2.40 -1.76

Bond lengths, start to saddle to product (Å; atoms in order): C4-C5 1.54, 2.17, 2.50; C6-Cl8 1.75, 2.01, 2.70; C4-Cl8 2.79, 2.84, 1.88


C[C@@]12CC[C@@H](O)[C@@H]1NC2 → C=C(C)CCC(O)C=N

22
reactant, positions in Å
C 1.84 -0.11 0.92
C 0.74 -0.33 -0.09
C -0.30 -1.37 0.35
C -1.42 -0.54 0.98
C -1.54 0.72 0.12
O -1.90 1.80 0.97
C -0.15 0.87 -0.52
N -0.06 0.38 -1.92
C 1.13 -0.43 -1.58
H 2.47 0.73 0.65
H 2.47 -1.00 1.00
H 1.42 0.09 1.91
H 0.12 -2.10 1.04
H -0.68 -1.91 -0.52
H -2.36 -1.08 1.06
H -1.14 -0.22 1.99
H -2.27 0.59 -0.67
H -2.16 2.54 0.42
H 0.28 1.86 -0.34
H 0.11 1.10 -2.61
H 1.14 -1.43 -2.03
H 2.08 0.07 -1.78

22
transition state, 2.55 eV above the reactant
C 2.04 -0.74 0.93
C 0.90 -0.94 -0.02
C -0.43 -1.36 0.48
C -1.23 -0.19 1.06
C -1.53 0.85 -0.00
O -2.30 1.86 0.64
C -0.33 1.45 -0.67
N 0.33 0.79 -1.70
C 1.04 -0.47 -1.44
H 2.14 0.31 1.22
H 2.99 -1.04 0.48
H 1.89 -1.32 1.84
H -0.31 -2.12 1.26
H -1.01 -1.81 -0.33
H -2.17 -0.54 1.48
H -0.67 0.29 1.86
H -2.14 0.36 -0.78
H -2.54 2.51 -0.02
H -0.39 2.53 -0.82
H 0.83 1.40 -2.32
H 0.65 -1.25 -2.11
H 2.09 -0.34 -1.68

22
product, +0.17 eV relative to the reactant
C 1.89 -0.84 1.04
C 0.90 -1.21 -0.03
C -0.54 -1.31 0.39
C -1.16 -0.02 0.94
C -1.47 1.02 -0.11
O -2.12 2.09 0.58
C -0.26 1.59 -0.80
N -0.29 1.80 -2.06
C 1.28 -1.46 -1.28
H 1.72 0.18 1.41
H 2.91 -0.89 0.66
H 1.80 -1.50 1.89
H -0.61 -2.07 1.18
H -1.14 -1.67 -0.45
H -2.10 -0.25 1.43
H -0.52 0.43 1.70
H -2.12 0.61 -0.88
H -2.37 2.75 -0.08
H 0.58 1.86 -0.16
H 0.58 2.23 -2.37
H 0.56 -1.71 -2.05
H 2.32 -1.40 -1.57

Changing bonds at start, saddle and product (Å; atoms numbered as listed): C2-C7 1.55, 2.77, 3.12; N8-C9 1.48, 1.47, 3.69